Calculated relative energies of isomers, kJ/mol (gas phase, electronic energies; best shapes found)

CC1(C)OC(=O)OCS1 < CC1CSCOC(=O)O1 < C=C(C)SCOC(=O)O
0, 6 ± 3, 7 ± 3

C=C(C=C=N[SiH3])C(C)=S < CC(=S)C1=C/C(=N/[SiH3])C1 < C=C(S)C1=C/C(=N/[SiH3])C1 < CC(=S)C1=CC(N[SiH3])=C1 < CC(=S)C1=C=C(N[SiH3])C1
0, 9 ± 3, 22 ± 3, 130 ± 9, 203 ± 3

FC(=S)C1=C(S)CC1 < C=C(C(C)=S)C(F)=S < C/C(C(F)=S)=C1/CS1 < C=C(S)C(=C)C(F)=S < C=C1SC(F)(S)C1=C < C=C1C(=S)CC1(F)S
0, 4 ± 2, 5 ± 2, 16 ± 2, 39 ± 2, 44 ± 2

CC(C)(C)C(C#N)/C=C/C=S < CC(C)(C)C(C#N)CC=C=S < CC(C)(C)/C(C#N)=C\CC=S ≈ CC(C)(C)[C@]1(C#N)C[C@H]1C=S < CC(C)(C)[C@]12C[C@H]1C(=S)C2=N < CC(C)(C)C(=C=N)CC=C=S
0, 19 ± 3, 30 ± 3, 30 ± 3, 96 ± 3, 132 ± 3

CCC(CC)=C(C)C(O)Cl < CCC(Cl)(CC)/C(C)=C\O < CCC(CC)[C@]1(C)O[C@H]1Cl
0, 3 ± 3, 51 ± 3

S=C1CCCSS1 < SC1=CCCSS1 < S=CCCC(=S)S
0, 23 ± 2, 90 ± 2

C=C/C(C)=C/Cl < CC1=CCC1Cl < C[C@]1(Cl)[C@H]2C[C@H]21
0, 32 ± 2, 104 ± 2

CS(=O)(=O)Cc1ccncc1 < CS(=O)(O)=Cc1ccncc1 < C=S(=O)(O)Cc1ccncc1
0, 172 ± 3, 193 ± 3

CSCC(C)C(=[NH2+])[BH-](C)S < CSCC(C)C1([NH3+])S[BH-]1C < CSC/C(C)=C(/[NH3+])[BH-](C)S < CSCC(C)C(=N)[BH-](C)[SH2+]
0, 55 ± 3, 78 ± 3, 99 ± 3

COC(C)(CCNCl)C(C)=O < CO[C@]1(C)CCNO[C@@]1(C)Cl < C=NOC(C)(Cl)C(C)(C)OC < COC1(C)CC[NH+]([O-])C1(C)Cl < C=C[C@@](C)(OC)[C@](C)(Cl)ON < C=CNOC(C)(Cl)[C-](C)[OH+]C
0, 19 ± 3, 63 ± 3, 91 ± 3, 103 ± 3, 412 ± 3